Computed reactions and their energies (electronic energies, gas phase; relative to separate molecules; products apart, ions in contact; closed-shell steps only)

CC[C@]12C[C@H](OC1=O)C(F)=N2

| product | reaction energy (kJ/mol) | kind |
|---|---|---|
| CCC1=NC(F)=CC1.O=C=O | -58 ± 3 | retro-[4+2] cycloaddition |
| C/C=C1\CC(C(=N)F)OC1=O | -23 ± 3 |  |
| CCC1=CC(C(=N)F)OC1=O | -34 ± 3 |  |

CC/C(=C\NCO)OC

| product | reaction energy (kJ/mol) | kind |
|---|---|---|
| C=O.CC/C(=C\N)OC | 79 ± 3 | loss of formaldehyde |
| C=O.CCC(C=N)OC | 74 ± 3 | loss of formaldehyde |
| C=N/C=C(\CC)OC.O | 34 ± 3 | loss of water |
| CCC1(OC)CNCO1 | -59 ± 3 |  |
| CCC(/C=N/CO)OC | 0 ± 3 |  |
| C.C=C(/C=N/CO)OC | 64 ± 3 | loss of methane |

C#CC1C=CO1.CC(=C=N)CBr

| product | reaction energy (kJ/mol) | kind |
|---|---|---|
| C[C@](C#N)(/C=C/[C@H]1C=CO1)CBr | -269 ± 4 | addition |
| C=C([C@H]1C=CO1)[C@@](C)(C#N)CBr | -265 ± 4 | addition |

FC/C=N\C1=CC1

| product | reaction energy (kJ/mol) | kind |
|---|---|---|
| C=C[C]/N=C\CF | -37 ± 2 | ring opening |
| F/C=C/N=C1CC1 | -72 ± 2 | [1,5] hydrogen shift |
| FCCN=C1C=C1 | -15 ± 2 | [1,5] hydrogen shift |
| FC[C@H]1N=C2C[C@H]21 | 140 ± 2 | ring closure (ring of 4) |

CC/C(S)=C1\C\C1=C(\O)S

| product | reaction energy (kJ/mol) | kind |
|---|---|---|
| CC/C(S)=C(\C)C1=C(O)S1 | 12 ± 3 |  |

C[C@H]1CC=N[C@H](O)C1=S

| product | reaction energy (kJ/mol) | kind |
|---|---|---|
| CC(CC=N)C(=S)C=O | 41 ± 3 |  |
| CC(C=S)C/C=N\C=O | 39 ± 3 |  |

C=C(CC)C/C(=C/O)CC

| product | reaction energy (kJ/mol) | kind |
|---|---|---|
| C.C=C(C=O)CC(=C)CC | 41 ± 2 | loss of methane |
| C=C(/C=C(\CC)CO)CC | 18 ± 2 | [1,3] hydrogen shift |

CC(=O)/C=C(/[O-])CC1CC1

| product | reaction energy (kJ/mol) | kind |
|---|---|---|
| [CH2-][C@H]1CC(=O)[C@H](C(C)=O)C1 | 153 ± 2 | [1,5] shift of a group |
| C1=CC1.C=C(O)/C=C(\C)[O-] | 315 ± 2 |  |